Easiest reactions found, calculated (gas phase, electronic energies; products apart; closed-shell steps only)

Start: CC/N=C(\C)C(N)CO
- C=O.CCN/C(C)=C/N: barrier 34.5 ± 0.6 kcal/mol, reaction energy 27.9 ± 0.6 kcal/mol  (loss of formaldehyde)
- CCN[C@]1(C)OC[C@@H]1N: barrier 49.8 ± 0.6 kcal/mol, reaction energy 11.1 ± 0.6 kcal/mol
- CCN[C@]1(C)N[C@@H]1CO: barrier 60.4 ± 0.6 kcal/mol, reaction energy 16.6 ± 0.6 kcal/mol
- CC/N=C(\C)OC[CH-][NH3+]: barrier 92.8 ± 0.6 kcal/mol, reaction energy 62.8 ± 0.7 kcal/mol
- C=O.CC/N=C(\C)CN: barrier 100.2 ± 0.6 kcal/mol, reaction energy 24.2 ± 0.6 kcal/mol  (loss of formaldehyde)

Start: CCCO/C(C)=C(\C)OCC
- C=C.CCCO/C(C)=C(\C)O: barrier 68.5 ± 0.5 kcal/mol, reaction energy 16.9 ± 0.5 kcal/mol  (loss of ethylene)
- CCCC(C)(OCC)C(C)=O: barrier 73.8 ± 2.1 kcal/mol, reaction energy -22.2 ± 0.4 kcal/mol  ([1,3] shift of a group)
- C/C=C(/C)OCC.CCC=O: barrier 102.5 ± 0.4 kcal/mol, reaction energy 4.4 ± 0.4 kcal/mol

Start: C=CO[C@](C)(N)C[C@H](C)F
- CC(=N)CC(C)F.CC=O: barrier 33.5 ± 0.7 kcal/mol, reaction energy 3.4 ± 0.7 kcal/mol  (loss of acetaldehyde)
- C=C(N)CC(C)F.CC=O: barrier 36.4 ± 0.7 kcal/mol, reaction energy 6.4 ± 0.7 kcal/mol  (loss of acetaldehyde)
- C/C(N)=C\C(C)F.CC=O: barrier 40.4 ± 0.7 kcal/mol, reaction energy 7.3 ± 0.7 kcal/mol  (loss of acetaldehyde)
- C[C@H](F)C[C@@]1(C)N[C@@H](C)O1: barrier 75.1 ± 0.7 kcal/mol, reaction energy 2.1 ± 0.7 kcal/mol
- C#C.C[C@H](F)C[C@@](C)(N)O: barrier 81.3 ± 0.7 kcal/mol, reaction energy 30.6 ± 0.7 kcal/mol  (loss of acetylene)

Start: CC(N)/C=C(\CO)NCO
- C=O.CC(N)CC(=N)CO: barrier 32.2 ± 0.7 kcal/mol, reaction energy 14.5 ± 0.7 kcal/mol  (loss of formaldehyde)
- C=O.CC(N)/C=C(/N)CO: barrier 51.4 ± 0.7 kcal/mol, reaction energy 20.4 ± 0.7 kcal/mol  (loss of formaldehyde)
- C=N/C(=C/C(C)N)CO.O: barrier 62.3 ± 0.7 kcal/mol, reaction energy 15.1 ± 0.7 kcal/mol  (loss of water)
- C.N/C=C/C(=C/O)NCO: barrier 74.4 ± 0.7 kcal/mol, reaction energy 13.0 ± 0.7 kcal/mol  (loss of methane)
- C[C@H]1N[C@@H]1[C@H](CO)NCO: barrier 88.5 ± 0.7 kcal/mol, reaction energy 14.2 ± 0.7 kcal/mol